[R]CN=C ([1,2] hydrogen shift): calculated barriers against R (electronic energies, gas phase; closed-shell steps only; lowest routes found; machine-learned potential)

R = cyano: C=NCC#N → [CH]NCC#N

barrier, kJ/mol
C=NCSC → [CH]NCSC: 341 ± 2
C=NCC(=O)OC → [CH]NCC(=O)OC: 343 ± 2
C=NC → [CH]NC: 346 ± 1
C=NCN(C)C → [CH]NCN(C)C: 352 ± 2
C=NCC#N → [CH]NCC#N: 361 ± 1